Lowest calculated barriers found (electronic energies, gas phase; products apart; closed-shell steps only)

# C=CC[C@@H]1C[C@H](Cl)N1C

| product | barrier (kJ/mol) | reaction energy (kJ/mol) | kind |
|---|---|---|---|
| C=CCC1C=CN1C.Cl | 133 ± 3 | 116 ± 3 | loss of hydrogen chloride |
| C=C/C=C/CC(Cl)NC | 267 ± 3 | -41 ± 3 |  |
| C=CC/C=N/C.C=CCl | 274 ± 9 | 78 ± 3 | retro-[2+2] cycloaddition |

* * *

# CC(N)(CNN)C(N)=O

| product | barrier (kJ/mol) | reaction energy (kJ/mol) | kind |
|---|---|---|---|
| C[C@@]1(N)CNN[C@@]1(N)O | 209 ± 3 | 36 ± 3 |  |
| CC1(N)CNNC1=O.N | 216 ± 3 | 25 ± 3 | loss of ammonia |
| CC(N)CNN.N=C=O | 406 ± 3 | 89 ± 3 | loss of isocyanic acid |